Partners for CO[N+](=O)[O-]: lowest calculated barriers found (gas phase, no zero-point energy; relative to separate molecules; products apart, ions in contact; closed-shell steps only; from a machine-learned potential)

| partner | products | barrier (kJ/mol) | reaction energy (kJ/mol) |
|---|---|---|---|
| methylenetrimethylphosphorane | COP(C)(C)(C)C[N+](=O)[O-] | 45 ± 3 | -207 ± 3 |
| dimethylborane | CO[NH+]([O-])OB(C)C | 107 ± 3 | -138 ± 2 |
| N,N-dimethylvinylamine | CON1OCC(N(C)C)O1 | 107 ± 3 | -37 ± 3 |
| cyclopentadiene | CON1O[C@@H]2C=CC[C@@H]2O1 | 115 ± 3 | -33 ± 3 |
| 1,3-butadiene | C=CC1CON(OC)O1 | 123 ± 3 | -23 ± 3 |
| 2-methoxybutadiene | C=C(OC)C1CON(OC)O1 | 125 ± 3 | -24 ± 3 |
| 1-methoxybutadiene | C=C[C@H]1ON(OC)O[C@H]1OC | 126 ± 3 | -35 ± 3 |
| dimethylamine | CN(C)[N+](=O)[O-].CO | 128 ± 2 | -69 ± 2 |
| formonitrile oxide | COC=[N+]=O.O=N[O-] | 132 ± 2 | -17 ± 9 |
| hydroxylamine | CO.O=N[O-].[NH2+]=O | 133 ± 2 | -3 ± 2 |
| furan | CON1O[C@H]2OC=C[C@H]2O1 | 147 ± 3 | +16 ± 3 |
| hydrogen chloride | CO[N+]([O-])(O)Cl | 149 ± 2 | +138 ± 2 |
| hydrazine | CO.N=[NH2+].O=N[O-] | 154 ± 2 | +19 ± 2 |
| diazomethane | C=O.CON=O.N#N | 154 ± 9 | -310 ± 2 |
| silane | CON(O)O[SiH3] | 170 ± 2 | -124 ± 2 |
| water | CO.O=[N+]([O-])O | 197 ± 2 | +25 ± 2 |